Calculated reactions and barriers (electronic energies, gas phase; relative to separate molecules; products apart, ions in contact; closed-shell steps only; from a machine-learned potential)

C/C(=C\Cl)[N:2]=[CH2:1].C=[C:3]=C1SC1=[S:4] → C=[C:3]1C2=C(S2)[S:4][CH2:1][N:2]1/C(C)=C/Cl ([4+2] cycloaddition): formed C1–S4, N2–C3; activation energy 10.8 ± 0.8 kcal/mol, reaction energy -19.2 ± 0.8 kcal/mol

C/C(N=[CH2:1])=[CH:2]\Cl.C=[C:3]=[C:4]1SC1=S → C=[C:3]1[CH2:1]N=C(C)[C@@H:2](Cl)[C@:4]12SC2=S ([4+2] cycloaddition): formed C1–C3, C2–C4; activation energy 15.8 ± 0.9 kcal/mol, reaction energy -68.9 ± 0.9 kcal/mol

C=N/[C:1](C)=[CH:2]/Cl.C=[C:3]=C1[S:4][C:5]1=S → C=N[C@:1]1(C)[C@@H:2](Cl)[C:3](=C)C(=[C:5]=S)[S:4]1 (two become one): broken S4–C5; formed C1–S4, C2–C3; activation energy 15.9 ± 0.9 kcal/mol, reaction energy -59.2 ± 0.9 kcal/mol

C/C(N=[CH2:1])=[CH:2]\Cl.C=[C:3]=[C:4]1SC1=S → C=[C:3]1[CH2:1]N=C(C)[C@H:2](Cl)[C@:4]12SC2=S ([4+2] cycloaddition): formed C1–C3, C2–C4; activation energy 16.0 ± 0.9 kcal/mol, reaction energy -69.2 ± 0.9 kcal/mol

C/C(N=[CH2:1])=[CH:2]\Cl.S=C1SC1=[C:4]=[CH2:3] → CC1=N[CH2:1]/[C:4](=C2\SC2=S)[CH2:3][CH:2]1Cl ([4+2] cycloaddition): formed C1–C4, C2–C3; activation energy 16.5 ± 0.9 kcal/mol, reaction energy -64.9 ± 0.8 kcal/mol

CC1=C[C:1](N)([Br:2])C1 → CC1=C[C:1](=[NH2+])C1.[Br-:2] (dissociation): broken C1–Br2; activation energy 15.3 ± 0.5 kcal/mol, reaction energy 4.2 ± 0.5 kcal/mol

CC1=C[C:1](N)(Br)[CH2:2]1 → CC(/C=[C:1](/N)Br)=[CH2:2] (ring opening): broken C1–C2; activation energy 37.6 ± 0.5 kcal/mol, reaction energy -2.8 ± 0.5 kcal/mol

CC1=CC(Br)([NH2:1])[CH2:2]1 → CC1=CC(Br)([NH3+:1])[CH-:2]1 ([1,3] hydrogen shift): broken C2–H3; formed N1–H3; activation energy 73.6 ± 0.5 kcal/mol, reaction energy 69.8 ± 0.5 kcal/mol

FC[CH:1]1[CH:2]=C(F)[CH2:3][O:4]1 → FC[C:1]([CH2:2]C(F)=[CH2:3])=[O:4] (rearrangement): broken C1–H5, C3–O4; formed C2–H5; activation energy 65.4 ± 2.1 kcal/mol, reaction energy -6.6 ± 0.6 kcal/mol

FC1=C[CH:3]([CH2:2][F:1])OC1 → FC1=C[C:3](=[CH2:2])OC1.[FH:1] (loss of hydrogen fluoride): broken F1–C2, C3–H4; formed F1–H4; activation energy 66.3 ± 0.6 kcal/mol, reaction energy 3.1 ± 0.6 kcal/mol

FC[CH:1]1C=[C:2](F)[CH2:3][O:4]1 → FC/[CH:1]=C\[CH:2](F)[CH:3]=[O:4] (rearrangement): broken C1–O4, C3–H5; formed C2–H5; activation energy 67.8 ± 2.1 kcal/mol, reaction energy 1.7 ± 0.6 kcal/mol

FC1=C[CH:2]([CH2:1]F)[O:3]C1 → F/C(=C/[CH:2]=[CH:1]/F)C[OH:3] (rearrangement): broken C1–H4, C2–O3; formed O3–H4; activation energy 70.0 ± 0.6 kcal/mol, reaction energy 5.1 ± 0.6 kcal/mol

FC1=C[CH:3]([CH2:2][F:1])[O:4]C1 → FC1=C[CH:3]([F:1])[CH2:2][O:4]C1 (rearrangement): broken F1–C2, C3–O4; formed F1–C3, C2–O4; activation energy 71.3 ± 0.6 kcal/mol, reaction energy -5.5 ± 0.6 kcal/mol

FC1=C[CH:2]([CH2:1]F)O[CH2:3]1 → F[CH3:1].Fc1c[cH:2]o[cH:3]1 (loss of fluoromethane): broken C1–C2, C3–H4; formed C1–H4; activation energy 75.2 ± 0.6 kcal/mol, reaction energy 9.3 ± 0.6 kcal/mol

C(#[N:1])[BH-:2]1C=[O+:3]1.CP(C)[C:4](F)=[O:5] → CP(C)[C:4](F)([N:1]=C=[B:2]C=[O:3])[OH:5] (two become one): broken B2–O3, B2–H6; formed N1–C4, H6–O5; activation energy 59.5 ± 0.8 kcal/mol, reaction energy 46.9 ± 2.1 kcal/mol

C1CC([CH2:3][CH2:2][NH2:1])=[CH:4][SiH2]1 → C1CC(=[CH2:3])[CH2:4][SiH2]1.[NH:1]=[CH2:2] (fragmentation): broken N1–H5, C2–C3; formed C4–H5; activation energy 50.3 ± 0.6 kcal/mol, reaction energy 25.9 ± 0.6 kcal/mol

C[C:1]1=C2NCC1[CH2:2][O:3]2 → C[C@:1]12C(=[O:3])NC[C@H]1[CH2:2]2 ([1,3] shift of a group): broken C2–O3; formed C1–C2; activation energy 18.2 ± 2.1 kcal/mol, reaction energy -105.8 ± 2.1 kcal/mol

C[C:1]1=C2OCC1C[NH:2]2 → C[C@H:1]1C2=[N:2]C[C@H]1CO2 ([1,3] hydrogen shift): broken N2–H3; formed C1–H3; activation energy 36.2 ± 2.1 kcal/mol, reaction energy -7.7 ± 2.1 kcal/mol

C[C:1]1=[C:2]2OCC1C[NH:3]2 → C[C@:1]12[C@@H]3CO[C@H:2]1[N:3]2C3 (rearrangement): broken N3–H4; formed C1–N3, C2–H4; activation energy 59.2 ± 2.1 kcal/mol, reaction energy -55.0 ± 2.1 kcal/mol